Ring closure (ring of 6), calculated (gas phase, no zero-point energy; closed-shell steps only)

(barrier, reaction energy; kcal/mol)
O=C/C=C1\C=CC1 → C1=CC2=CC(C2)O1: 61.4 ± 0.3, 53.6 ± 0.3
C=C/C(CCCl)=[O+]\C(C)=O → CC1=[O+]CC=C(CCCl)O1: 9.3 ± 0.7, -11.0 ± 0.7
C=N/C(O)=C(/CCC)C(=C)C → CCCC1=C(C)CCN=C1O: 19.8 ± 0.8, -34.9 ± 0.8
CO/C(=N/C(C)=N)C(C)=C=S → COc1nc(C)[nH]c(=S)c1C: 15.1 ± 0.8, -47.3 ± 0.8
C=C/C(O)=C(/C)N=C=CC → C/C=C1/CC=C(O)C(C)=N1: 22.5 ± 0.7, -30.3 ± 0.7
C#C/C=C\C(=C)OC(=C)C → C=C(C)OC1=CC=C=CC1: 36.8 ± 0.4, 11.1 ± 0.4
C=C/N=C1/COC(O)=N1 → OC12CC=NC(=N1)CO2: 79.7 ± 0.6, 58.9 ± 0.6
C=C(Cl)C(=S)S/C(N)=C/CC → CCC1CC(Cl)=C([S-])SC1=[NH2+]: 27.9 ± 0.8, -1.1 ± 0.8